Lowest calculated barriers found (gas phase, electronic energies; products apart; closed-shell steps only)

reaction, barrier, reaction energy (kcal/mol)
NC1=C2[C@H](C1)[C@]2(F)Br -> C=CC(F)(Br)C#CN | 27.2 ± 0.6 | -28.8 ± 0.6
NC1=C2[C@H](C1)[C@]2(F)Br -> N=C1C[C@H]2[C@@H]1[C@@]2(F)Br | 37.1 ± 0.6 | -36.4 ± 0.6
NC1=C2[C@H](C1)[C@]2(F)Br -> C=C(N)C1=CC1(F)Br | 38.4 ± 0.6 | -27.2 ± 0.6
NC1=C2[C@H](C1)[C@]2(F)Br -> N[C@]12C[C@H]1/C2=C(\F)Br | 40.3 ± 0.6 | -9.7 ± 0.6
CC#CC1(C)OCO1 -> C=O.CC#CC(C)=O | 38.8 ± 0.3 | -3.7 ± 0.3
CC#CC1(C)OCO1 -> CC=C=C(C)OC=O | 58.8 ± 0.3 | -27.6 ± 0.3
O=CCSCC1CC1 -> C=CO.S=CC1CC1 | 48.5 ± 0.6 | +26.5 ± 0.6
O=CCSCC1CC1 -> C=CCC.O=CC=S | 62.8 ± 0.6 | +18.4 ± 0.6
O=CCSCC1CC1 -> O/C=C/SCC1CC1 | 67.8 ± 0.6 | +8.0 ± 0.6
O=CCSCC1CC1 -> C/C=C/CSCC=O | 69.3 ± 2.1 | -7.4 ± 0.6
O=CCSCC1CC1 -> OC1CSCC12CC2 | 72.7 ± 0.6 | -11.1 ± 0.6
OCCCSCBr -> C=S.OCCCBr | 63.9 ± 0.6 | +23.7 ± 0.5
OCCCSCBr -> C=CCSCBr.O | 71.2 ± 0.5 | +9.7 ± 0.5
OCCCSCBr -> C=CCO.SCBr | 76.3 ± 0.5 | +25.1 ± 0.5
OCCCSCBr -> CCCO.S=CBr | 77.9 ± 2.1 | +21.3 ± 0.5
OCCCSCBr -> C=O.CCSCBr | 93.9 ± 0.5 | +17.9 ± 0.5